Addition, calculated (gas phase, electronic energies; relative to separate molecules; closed-shell steps only; machine-learned potential)

(barrier, reaction energy; kcal/mol)
C#C/C=C/C=C.CS | C=C=CC(C=C)SC | 37.3 ± 2.1 | -17.6 ± 0.6
BO.C=C(C)C | BOCC(C)C | 58.2 ± 0.4 | -12.3 ± 0.4
C=CC=C.P | C/C=C\CP | 34.9 ± 2.0 | -23.1 ± 0.3
C=C/C=C/C1CO1.F | C=C[C@@H](F)C[C@H]1CO1 | 51.2 ± 0.6 | -9.2 ± 0.6
C=C/C=C/C#CC.O | C=C/C=C/C(O)=C\C | 60.9 ± 0.3 | -26.3 ± 0.3
C/C=C/CCl.CS | CCC(CCl)SC | 45.2 ± 0.5 | -23.1 ± 0.5